Calculated reaction energies (gas phase, electronic energies; reactants and products apart; machine-learned potential, ±0.6 kcal/mol)

{"reactant": "COC(=O)CCCO.F", "reactions_kcal_mol": [{"product": "COC(O)(F)CCCO", "reaction_energy": 1.9, "type": "addition"}, {"product": "CO.O=C(F)CCCO", "reaction_energy": 10.4}, {"product": "CF.O=C(O)CCCO", "reaction_energy": 3.5}, {"product": "CCCO.COC(=O)F", "reaction_energy": 6.8}]}